Calculated reaction energies (electronic energies, gas phase; products apart; closed-shell steps only; ±0.5 kcal/mol)

reactant: OC/C=C(\O)C[SiH3]
product: C=CC(=O)C[SiH3].O
reaction energy: 3 kcal/mol

reactant: OC/C=C(\O)C[SiH3]
product: O=C(C[SiH3])CCO
reaction energy: -11 kcal/mol

reactant: OC/C=C(\O)C[SiH3]
product: C=C=CCO.O[SiH3]
reaction energy: 13 kcal/mol

reactant: OC/C=C(\O)C[SiH3]
product: C=C/C(O)=C/[SiH3].O
reaction energy: 10 kcal/mol

reactant: OC/C=C(\O)C[SiH3]
product: C=C(O)/C=C/O.[SiH4]
reaction energy: 27 kcal/mol

reactant: OC/C=C(\O)C[SiH3]
product: O.OCC=C=C[SiH3]
reaction energy: 30 kcal/mol

reactant: OC/C=C(\O)C[SiH3]
product: C=C=C(O)C[SiH3].O
reaction energy: 30 kcal/mol

reactant: C/C(O)=C/S
product: CC(=O)CS
reaction energy: -5 kcal/mol

reactant: C/C(O)=C/S
product: CC(=O)C=S.[H][H]
reaction energy: 32 kcal/mol

reactant: C/C(O)=C/S
product: C=C(O)C=S.[H][H]
reaction energy: 33 kcal/mol

reactant: C/C(O)=C/S
product: C=C=CS.O
reaction energy: 36 kcal/mol

reactant: C=C(O)CC1CCC1
product: CC(=O)CC1CCC1
reaction energy: -12 kcal/mol

reactant: C=C(O)CC1CCC1
product: C1=CCC1.C=C(C)O
reaction energy: 27 kcal/mol

reactant: C=C(O)CC1CCC1
product: C=CCCCC(=C)O
reaction energy: -2 kcal/mol

reactant: C=C(O)CC1CCC1
product: C#CCC1CCC1.O
reaction energy: 30 kcal/mol

reactant: C=C(O)CC1CCC1
product: C=C=CC1CCC1.O
reaction energy: 29 kcal/mol

reactant: C=C(O)CC1CCC1
product: C=C=O.CC1CCC1
reaction energy: 17 kcal/mol

reactant: C/C(O)=C\C1CCC1
product: CC(=O)CC1CCC1
reaction energy: -11 kcal/mol

reactant: C/C(O)=C\C1CCC1
product: C=C(O)/C=C/CCC
reaction energy: -7 kcal/mol

reactant: C/C(O)=C\C1CCC1
product: C=C.C=C/C=C(\C)O
reaction energy: 18 kcal/mol

reactant: C/C(O)=C\C1CCC1
product: C.O=C=CC1CCC1
reaction energy: 15 kcal/mol

reactant: O=[N+]([O-])/C=C(\O)CC1CCC1
product: O=C(/C=[N+](/[O-])O)CC1CCC1
reaction energy: 5 kcal/mol

reactant: O=[N+]([O-])/C=C(\O)CC1CCC1
product: [O-][N+](O)=C=C(O)CC1CCC1
reaction energy: 49 kcal/mol

reactant: O=[N+]([O-])/C=C(\O)CC1CCC1
product: O=NO/C=C(\O)CC1CCC1
reaction energy: 10 kcal/mol

reactant: C#CCC/C(O)=C/C(C)C
product: C=C1CCC(=O)C1C(C)C
reaction energy: -40 kcal/mol

reactant: C#CCC/C(O)=C/C(C)C
product: C.C#CCCC(=O)/C=C\C
reaction energy: 10 kcal/mol

reactant: C#CCC/C(O)=C/C(C)C
product: C=C1CC1/C(O)=C/C(C)C
reaction energy: 5 kcal/mol

reactant: C#CCC/C(O)=C/C(C)C
product: C#CCC=C=CC(C)C.O
reaction energy: 30 kcal/mol

reactant: C=C/C=C(\O)Cc1ccccc1
product: C/C=C\C(=O)Cc1ccccc1
reaction energy: -7 kcal/mol

reactant: C=C/C=C(\O)Cc1ccccc1
product: C=CC=C=O.Cc1ccccc1
reaction energy: 19 kcal/mol

reactant: N/C=C(\O)CC1CC1
product: N=CC(O)CC1CC1
reaction energy: 2 kcal/mol

reactant: N/C=C(\O)CC1CC1
product: C1=CC1.C=C(O)CN
reaction energy: 54 kcal/mol

reactant: N/C=C(\O)CC1CC1
product: NC=C=CC1CC1.O
reaction energy: 31 kcal/mol

reactant: N/C=C(\O)CC1CC1
product: CC1CC1.NC=C=O
reaction energy: 27 kcal/mol